Isomers, calculated energies in eV (electronic energies, gas phase; best shapes found; machine-learned potential, ±0.02 eV)

COC1=NC=CC1  0.00
COC1=CCC=N1  0.30
COC1C=CC=N1  0.56
C1=NC2(CC1)CO2  0.56

---

CC1=C[SiH2]OC1(C)C  0.00
CC1=C(C)C[SiH2]OC1  0.30
C/C(C=O)=C(\C)C[SiH3]  1.76
C=C(CO)/C(C)=C\[SiH3]  2.43
C/C(=C/[SiH3])C1(C)CO1  2.69

---

C=C1CCNC=N1  0.00
N=CN=C1CCC1  0.92
C1=NC2(CCC2)N1  1.46

---

C[C@H](S)[C@]1(C)[BH2-][NH2+]1  0.00
C[C@H]1S[BH2-][C@@]1(C)[NH3+]  0.32
CC1[SH+][BH2-]C1(C)N  0.33